Ring opening, calculated (gas phase, electronic energies; closed-shell steps only)

barrier in kcal/mol
CC1C=NN=C(F)N1>>C/C=C/N=N/C(=N)F  62 ± 2
CC[C@@]1(C(C)=S)C=C[C@@H]1F>>CC/C(=C/C=C/F)C(C)=S  29 ± 1
C=C1CCC2(C)[BH2-][SH+]C12N>>C=C1CCC(C)([BH2-]S)C1=[NH2+]  3 ± 1
CCC1=CC=NCC1>>C=N/C=C\C(=C)CC  46 ± 1
ClC1=C2C=CC1CO2>>C=[O+][c-]1cccc1Cl  25 ± 2
C=Cc1c[nH]c(=O)nc1N>>C=C/C(C=N)=C(/N)N=C=O  63 ± 1
CC(C)(O)/N=C1/CN1>>C=[NH+]/[C-]=N\C(C)(C)O  48 ± 2
C/N=C(/C)C1(C)CC=N1>>C=C/N=C(C)\C(C)=N/C  34 ± 1
C=CC1=C[C@@H](C)[C@@]1(C)CF>>C=CC(/C=C/C)=C(\C)CF  34 ± 1
C[C@@H]1CC[C@@]2(C)CC=C12>>C=CC1=C(C)CCC1C  30 ± 1
C/N=C(\F)C1=NCN=C=N1>>C=NC(=N\C#N)/C(F)=N/C  1 ± 1
[SiH3]C(C(=S)S)C1=NCC1>>C=NC(=C)C([SiH3])C(=S)S  37 ± 1
C[C@@H]1C(=N)[C@H]1N>>C/C=C(/[NH-])C=[NH2+]  13 ± 1
CS[C@@]1(C)N[C@@H]1N>>CS/C(C)=[NH+]/[CH-]N  41 ± 1
C#CC12CC(=NS1)OCN2>>C#CC1=S=NC(=C)OCN1  36 ± 2
SC1=CCOC=C1>>C=C/C(S)=C\C=O  21 ± 1